Easiest reactions found, calculated (gas phase, no zero-point energy; products apart; closed-shell steps only; from a machine-learned potential, ±0.8 kcal/mol)

product, barrier, reaction energy (kcal/mol)

**C#CC1(CN)COCN(C)S1**
C=C=C1COCN(C)S1.C=N	55.2	27.7
[CH]N(C)SC(C#C)(CN)CO	57.7	45.4
C=C=C(CN)CO/C=[N+](/C)[S-]	68.6	12.2